Calculated reactions (gas phase, no zero-point energy; products apart; from a machine-learned potential, ±0.4 kcal/mol)

reactant: CC(NC#[CH:1])=[O:2]
product: Cc1[nH+][c-][cH:1][o:2]1
bonds: formed C1–O2
barrier: 26.8 kcal/mol
reaction energy: 18.3 kcal/mol

reactant: C#C[NH:1]C(C)=[O:2]
product: C#C/[N:1]=C(\C)[OH:2]
bonds: broken N1–H3; formed O2–H3
barrier: 41.4 kcal/mol
reaction energy: 6.8 kcal/mol

reactant: C#[C:1][NH:2]C(C)=[O:3]
product: C#[C:1][O:3]C(C)=[NH:2]
bonds: broken C1–N2; formed C1–O3
barrier: 66.8 kcal/mol
reaction energy: 22.8 kcal/mol

reactant: O=[C:3]([NH:2]C#[CH:1])[CH3:4]
product: C(=[CH2:1])=[NH:2].O=[C:3]=[CH2:4]
bonds: broken N2–C3, C4–H5; formed C1–H5
barrier: 69.1 kcal/mol
reaction energy: 23.7 kcal/mol

reactant: C#CNC([CH3:1])=[O:2]
product: C#CNC(=[CH2:1])[OH:2]
bonds: broken C1–H3; formed O2–H3
barrier: 70.5 kcal/mol
reaction energy: 23.2 kcal/mol

reactant: CC(=O)[NH:2]C#[CH:1]
product: CC(=O)[N:2]=C=[CH2:1]
bonds: broken N2–H3; formed C1–H3
barrier: 78.2 kcal/mol
reaction energy: -5.6 kcal/mol